Computed reactions, easiest found (gas phase, no zero-point energy; products apart; closed-shell steps only; machine-learned potential, ±2 kJ/mol)

Reactant: ClCC1=CCCCC1
Product: C=C1C=CCCC1.Cl
Barrier: 233 kJ/mol
Reaction energy: +62 kJ/mol

Reactant: ClCC1=CCCCC1
Product: C=C.C=CC(=C)CCl
Barrier: 296 kJ/mol
Reaction energy: +196 kJ/mol

Reactant: ClCC1=CCCCC1
Product: C=CCC(C=C)CCl
Barrier: 377 kJ/mol
Reaction energy: +102 kJ/mol